Calculated reaction energies (gas phase, no zero-point energy; products apart; closed-shell steps only; machine-learned potential, ±0.6 kcal/mol)

Reactions of CC(C)(C)C(O)C(=O)CO
→ CC(C)(C)[C@H](O)[C@]1(O)CO1: reaction energy +19 kcal/mol
→ CC(C)(C)/C(O)=C(\O)CO: reaction energy +14 kcal/mol  ([1,3] hydrogen shift)
→ CC(C)(C)C(O)/C(O)=C\O: reaction energy +12 kcal/mol  ([1,3] hydrogen shift)
→ CC(C)(C)C(O)/C(O)=C/O: reaction energy +8 kcal/mol  ([1,3] hydrogen shift)
→ CC(C)C.O=CC(=O)CO: reaction energy +21 kcal/mol

Reactions of O=C(O)C(O)C(=O)CO
→ O/C=C(/O)CO.O=C=O: reaction energy +7 kcal/mol  (loss of carbon dioxide)
→ O/C=C(\O)CO.O=C=O: reaction energy +2 kcal/mol  (loss of carbon dioxide)
→ O=C(O)[C@H]1O[C@]1(O)CO: reaction energy +17 kcal/mol
→ O=C(O)/C(O)=C(\O)CO: reaction energy +4 kcal/mol  ([1,3] hydrogen shift)
→ O/C=C1\OC(O)(O)C1O: reaction energy +33 kcal/mol
→ O=C(O)C(O)/C(O)=C\O: reaction energy +11 kcal/mol  ([1,3] hydrogen shift)

Reactions of CC(=O)NC(O)C(=O)CO
→ C/C([O-])=N/C([OH2+])C(=O)CO: reaction energy +52 kcal/mol  ([1,3] hydrogen shift)
→ C[C@]1(O)N[C@H](C(=O)CO)O1: reaction energy +28 kcal/mol
→ CC(=O)/N=C\C(=O)CO.O: reaction energy +29 kcal/mol  (loss of water)
→ CC(=O)/N=C/C(=O)CO.O: reaction energy +26 kcal/mol  (loss of water)
→ C.O=C=NC(O)C(=O)CO: reaction energy +22 kcal/mol  (loss of methane)

Reactions of O=C(CO)C(O)B(O)O
→ O=CC(=O)C(O)B(O)O.[H][H]: reaction energy +33 kcal/mol  (loss of hydrogen)
→ O=CB(O)O.O=CCO: reaction energy +29 kcal/mol

Reactions of C[Si](C)(C)C(O)C(=O)CO
→ C[Si](C)(C)[C@H](O)[C@@]1(O)CO1: reaction energy +22 kcal/mol
→ C.C[Si]1(C)OCC(=O)C1O: reaction energy -14 kcal/mol  (loss of methane)
→ C[Si](C)(C)[C@H]1O[C@]1(O)CO: reaction energy +19 kcal/mol
→ C[Si](C)(C)C(O)/C(O)=C\O: reaction energy +16 kcal/mol  ([1,3] hydrogen shift)
→ CO.C[Si](C)(C)C=O.[C-]#[O+]: reaction energy +32 kcal/mol
→ C=O.C[Si](C)(C)C(O)C=O: reaction energy +25 kcal/mol  (loss of formaldehyde)

Reactions of O=C(CO)C(O)CF
→ OC[C@]1(O)O[C@H]1CF: reaction energy +19 kcal/mol
→ O[C@H](CF)[C@@]1(O)CO1: reaction energy +18 kcal/mol
→ C=C(O)C(=O)CO.F: reaction energy +4 kcal/mol  (loss of hydrogen fluoride)
→ OC/C(O)=C(\O)CF: reaction energy +10 kcal/mol  ([1,3] hydrogen shift)
→ O/C=C(/O)C(O)CF: reaction energy +11 kcal/mol  ([1,3] hydrogen shift)
→ O=C(CO)C(F)CO: reaction energy +1 kcal/mol
→ F.O=CCC(=O)CO: reaction energy +3 kcal/mol  (loss of hydrogen fluoride)
→ CC(O)(F)C(=O)CO: reaction energy -11 kcal/mol
→ C=O.OCCF.[C-]#[O+]: reaction energy +27 kcal/mol
→ C=O.O=CC(O)CF: reaction energy +26 kcal/mol  (loss of formaldehyde)
→ CF.O=CC(=O)CO: reaction energy +22 kcal/mol  (loss of fluoromethane)

Reactions of N#CCC(O)C(=O)CO
→ C=C=N.O=CC(=O)CO: reaction energy +45 kcal/mol
→ N=C1C[C@H](O)C(=O)[C@@H]1O: reaction energy +2 kcal/mol
→ N#CC/C(O)=C(\O)CO: reaction energy +10 kcal/mol  ([1,3] hydrogen shift)
→ N#CCC=O.O=CCO: reaction energy +22 kcal/mol

Reactions of O=C(CO)C(O)Br
→ Br.O=CC(=O)CO: reaction energy +17 kcal/mol  (loss of hydrogen bromide)
→ O/C=C(/O)C(O)Br: reaction energy +13 kcal/mol  ([1,3] hydrogen shift)
→ C=O.O=CC(O)Br: reaction energy +25 kcal/mol  (loss of formaldehyde)
→ O=CBr.O=CCO: reaction energy +18 kcal/mol

Reactions of C=C(C)C(O)C(=O)CO
→ CC1(C)OCC(=O)C1O: reaction energy -12 kcal/mol
→ CC(C)(C=O)C(=O)CO: reaction energy -10 kcal/mol
→ C=C(C)C(O)/C(O)=C\O: reaction energy +12 kcal/mol  ([1,3] hydrogen shift)
→ C=C(C)/C(O)=C(\O)CO: reaction energy +8 kcal/mol  ([1,3] hydrogen shift)
→ C=C(C)C=O.O=CCO: reaction energy +15 kcal/mol
→ C=C(C)C(O)C=O.C=O: reaction energy +24 kcal/mol  (loss of formaldehyde)

Reactions of NCC(O)C(=O)CO
→ C=N.O/C=C(/O)CO: reaction energy +40 kcal/mol
→ C=C(O)C(=O)CO.N: reaction energy +9 kcal/mol  (loss of ammonia)
→ NC[C@H](O)[C@]1(O)CO1: reaction energy +19 kcal/mol
→ NC/C(O)=C(\O)CO: reaction energy +10 kcal/mol  ([1,3] hydrogen shift)
→ N/C=C\C(=O)CO.O: reaction energy +2 kcal/mol  (loss of water)
→ N/C=C/C(=O)CO.O: reaction energy +3 kcal/mol  (loss of water)
→ NCC=O.O=CCO: reaction energy +22 kcal/mol
→ CN.O=CC(=O)CO: reaction energy +24 kcal/mol  (loss of methylamine)

Reactions of C=CCC(O)C(=O)CO
→ C[C@H]1C[C@H](O)/C(=C/O)O1: reaction energy -3 kcal/mol
→ C=CCO/C(=C/O)CO: reaction energy +28 kcal/mol  ([3,3] sigmatropic shift)
→ OC[C@]1(O)CC=C[C@H]1O: reaction energy -6 kcal/mol
→ C=C/C=C/C(=O)CO.O: reaction energy +8 kcal/mol  (loss of water)
→ C=CCC(O)/C(O)=C\O: reaction energy +12 kcal/mol  ([1,3] hydrogen shift)
→ O=C(CO)C1CCCO1: reaction energy -8 kcal/mol

Reactions of NC(=O)C(O)C(=O)CO
→ N[C@]1(O)OCC(=O)[C@@H]1O: reaction energy +15 kcal/mol
→ N=C=O.O/C=C(/O)CO: reaction energy +36 kcal/mol  (loss of isocyanic acid)
→ N=C(O)C(O)C(=O)CO: reaction energy +17 kcal/mol  ([1,3] hydrogen shift)
→ N[C@]1(O)O/C(=C\O)[C@@H]1O: reaction energy +42 kcal/mol
→ N/C(O)=C(\O)C(=O)CO: reaction energy +15 kcal/mol  ([1,3] hydrogen shift)
→ N=C1O[C@](O)(CO)[C@@H]1O: reaction energy +34 kcal/mol